Calculated reactions (gas phase, electronic energies; relative to separate molecules; closed-shell steps only)

{"reactant": "C=CC1C=CNCN1N", "reactions_kcal_mol": [{"product": "C=C/C=C/C=N.C=NN", "barrier": 42.1, "error": 0.6, "type": "retro-[4+2] cycloaddition"}, {"product": "C/C=C/C=C\\NCN=N", "barrier": 42.6, "error": 0.6}, {"product": "C=C[C@H]1C[C@@H]2NCN1N2", "barrier": 62.5, "error": 0.6}, {"product": "C[C@H]1[C@H]2C=CN1CN2N", "barrier": 87.0, "error": 0.8}, {"product": "C[C@H]1NN2CNC=C[C@H]12", "barrier": 91.0, "error": 0.6}]}

---

{"reactant": "CCC1OCC(=O)O1", "reactions_kcal_mol": [{"product": "C/C=C/OCC(=O)O", "barrier": 53.9, "error": 0.3}, {"product": "CCC(=O)OCC=O", "barrier": 71.3, "error": 0.4}, {"product": "C/C=C\\OC(=O)CO", "barrier": 73.7, "error": 0.3}, {"product": "CCC1OC=C(O)O1", "barrier": 84.6, "error": 0.3, "type": "[1,3] hydrogen shift"}, {"product": "O[C@]12CC[C@H](OC1)O2", "barrier": 90.2, "error": 0.4}]}

---

{"reactant": "C[C@]1(CCS)C[C@H]2S[C@]21C#N", "reactions_kcal_mol": [{"product": "C[C@@]12CCSN[C][C@]13S[C@@H]3C2", "barrier": 66.2, "error": 0.8}]}

---

{"reactant": "N#CC1(N2NN2)CC1", "reactions_kcal_mol": [{"product": "N#CC1(/N=[NH+]/[NH-])CC1", "barrier": 31.9, "error": 2.1, "type": "ring opening"}, {"product": "N#CC1(/N=[NH+]\\[NH-])CC1", "barrier": 36.7, "error": 0.6, "type": "ring opening"}]}

---

{"reactant": "CC(=O)/C=C\\O.S", "reactions_kcal_mol": [{"product": "CC(=O)CC(O)S", "barrier": 41.0, "error": 0.5, "type": "addition"}, {"product": "CC(=O)C(S)CO", "barrier": 64.3, "error": 2.1, "type": "addition"}]}

---

{"reactant": "C=CO.C=[N+](C)[O-]", "reactions_kcal_mol": [{"product": "CN1CCC(O)O1", "barrier": 11.6, "error": 0.5, "type": "[3+2] cycloaddition"}, {"product": "C=COCN(C)O", "barrier": 18.2, "error": 0.5, "type": "addition"}, {"product": "C[N+](C)([O-])CC=O", "barrier": 32.4, "error": 0.5, "type": "addition"}]}

---

{"reactant": "O/C=C/B(O)O.P", "reactions_kcal_mol": [{"product": "OB(O)/C=C/O[PH4]", "barrier": 46.7, "error": 0.5, "type": "addition"}, {"product": "OB(O)CC(O)P", "barrier": 47.7, "error": 0.5, "type": "addition"}, {"product": "OCC(P)B(O)O", "barrier": 52.5, "error": 0.5, "type": "addition"}, {"product": "C=CO.OB(O)P", "barrier": 55.6, "error": 0.5}, {"product": "O/C=C/B(O)OP.[H][H]", "barrier": 73.6, "error": 0.5}]}

---

{"reactant": "C=CC=C.O/C=C/S", "reactions_kcal_mol": [{"product": "C=C[C@H](C)[C@H](O)C=S", "barrier": 19.9, "error": 0.6, "type": "addition"}, {"product": "C=CCCC(O)C=S", "barrier": 26.0, "error": 0.6, "type": "addition"}, {"product": "C=CCCC(S)C=O", "barrier": 29.0, "error": 0.6, "type": "addition"}, {"product": "C/C=C/C/C(S)=C\\O", "barrier": 67.0, "error": 0.6, "type": "addition"}]}